Lowest calculated barriers found (electronic energies, gas phase; reactants and products apart; closed-shell steps only)

# C=CC1=CN1.CC1C=C1CN
1. C[C@@H]1[C@H]2CC=C3N[C@@H]3[C@@]12CN; energy change -3.42 ± 0.03 eV; activation energy 0.54 ± 0.03 eV

# C[C@@]1(F)CCO[C@H](CS)C1
1. C=C1CCOC(CS)C1.F; energy change +0.84 ± 0.03 eV; activation energy 2.47 ± 0.03 eV
2. CC1=CCOC(CS)C1.F; energy change +0.70 ± 0.03 eV; activation energy 2.78 ± 0.03 eV
3. CC1=CC(CS)OCC1.F; energy change +0.74 ± 0.03 eV; activation energy 2.82 ± 0.03 eV
4. C[C@@]1(F)CCOC[C@H](S)C1; energy change +0.35 ± 0.03 eV; activation energy 3.38 ± 0.03 eV
5. CC(F)(/C=C\CS)CCO; energy change +0.77 ± 0.03 eV; activation energy 3.56 ± 0.03 eV
6. C=C[C@@](C)(F)C[C@H](O)CS; energy change +0.61 ± 0.03 eV; activation energy 3.56 ± 0.03 eV
7. C[C@@]1(F)CCO[C@H](S)CC1; energy change +0.11 ± 0.03 eV; activation energy 4.16 ± 0.03 eV

# C=NC#CCC1OCO1
1. C=NC#CCC=O.C=O; energy change +0.03 ± 0.03 eV; activation energy 1.72 ± 0.03 eV
2. C=N[C]/C=C\C1OCO1; energy change +0.45 ± 0.03 eV; activation energy 2.94 ± 0.03 eV
3. CN=C=C=CC1OCO1; energy change +0.18 ± 0.03 eV; activation energy 3.20 ± 0.03 eV

# CN1[C@@H](N)[C@]1(C)/N=N/C=O
1. C/C(=N\N=C\[O-])N(C)C=[NH2+]; energy change -0.57 ± 0.03 eV; activation energy 0.69 ± 0.03 eV
2. C/N=C(N)/C(C)=N\NC=O; energy change -1.80 ± 0.03 eV; activation energy 1.46 ± 0.03 eV
3. C=NC(N)/C(C)=N/NC=O; energy change -1.20 ± 0.03 eV; activation energy 2.35 ± 0.03 eV

# NNC(=S)PC(N)Cl
1. NCP(Cl)C(=S)NN; energy change -0.77 ± 0.02 eV; activation energy 1.39 ± 0.02 eV
2. N=CCl.NNC(=P)S; energy change +1.65 ± 0.02 eV; activation energy 1.97 ± 0.02 eV
3. N/N=C(/S)PC(N)Cl; energy change +0.55 ± 0.02 eV; activation energy 2.07 ± 0.03 eV

# CN[C@@H](NC(C)=O)[C@H](F)S
1. CNC(C=S)NC(C)=O.F; energy change +0.64 ± 0.03 eV; activation energy 2.13 ± 0.03 eV
2. CNCNC(C)=O.FC=S; energy change +1.04 ± 0.03 eV; activation energy 3.41 ± 0.03 eV

# OC1(F)CNN1
1. F.O=C1CNN1; energy change -0.03 ± 0.02 eV; activation energy 1.35 ± 0.02 eV
2. NNCC(=O)F; energy change -0.89 ± 0.02 eV; activation energy 1.62 ± 0.02 eV
3. FC1=NNC1.O; energy change +0.83 ± 0.02 eV; activation energy 2.93 ± 0.02 eV
4. C=NN[C]F.O; energy change +1.71 ± 0.02 eV; activation energy 3.16 ± 0.02 eV

# CC1=[O+]C(C=O)OCC1
1. CC1(O)CC[O+]=C1C=O; energy change +0.22 ± 0.02 eV; activation energy 3.37 ± 0.02 eV
2. CC1=[O+]/C(=C/[O-])[OH+]CC1; energy change +2.77 ± 0.02 eV; activation energy 3.72 ± 0.02 eV